[R]C=C=O with hydrogen bromide (addition): calculated barriers for 13 substituents R (gas phase, no zero-point energy; relative to separate molecules; lowest routes found)

R = methylthio: Br.CSC=C=O → CS/C=C(/O)Br

barrier, reaction energy (kcal/mol)
tert-butyl: 32.1 ± 0.6, -6.9 ± 0.6
2-thienyl: 33.8 ± 0.7, -11.6 ± 0.6
phenyl: 34.3 ± 0.7, -8.4 ± 0.7
cyanomethyl: 34.6 ± 0.5, -11.8 ± 0.5
oxiranyl: 34.6 ± 0.5, -10.8 ± 0.5
chloromethyl: 35.3 ± 0.4, -10.7 ± 0.5
silyl: 35.6 ± 0.3, -3.1 ± 0.4
carbamoyl: 35.9 ± 0.5, -6.5 ± 0.5
fluoromethyl: 36.1 ± 0.4, -9.2 ± 0.5
4-pyridyl: 36.2 ± 0.7, -7.9 ± 0.7
acetoxy: 36.2 ± 0.6, -15.3 ± 0.6
methylthio: 36.5 ± 0.4, -8.4 ± 0.5
H: 37.1 ± 0.3, -8.3 ± 0.4